Easiest reactions found, calculated (gas phase, electronic energies; reactants and products apart; closed-shell steps only; machine-learned potential)

From C=C1COC(=C)C(O)C1

| product | reaction energy (kcal/mol) | barrier (kcal/mol) | kind |
|---|---|---|---|
| C=C1CCC(=O)C(O)C1 | -25.8 ± 0.4 | 36.5 ± 0.4 | [3,3] sigmatropic shift |
| C=C1C=CC(=C)OC1.O | +3.9 ± 0.4 | 65.4 ± 0.4 | loss of water |
| C#CC(O)CC(=C)CO | +29.1 ± 0.4 | 85.3 ± 0.4 |  |
| C=C(C)COC(=C)C=O | +7.0 ± 0.4 | 93.6 ± 0.4 |  |

* * *

From CC1=CBCN1.COC1=NC1N

| product | reaction energy (kcal/mol) | barrier (kcal/mol) | kind |
|---|---|---|---|
| CO[C@@]1([C@H]2BCN=C2C)N[C@H]1N | -11.1 ± 0.8 | 33.4 ± 0.9 | addition |

* * *

From CC1=C(F)NCO1

| product | reaction energy (kcal/mol) | barrier (kcal/mol) | kind |
|---|---|---|---|
| C=C=C(F)NCO | +20.4 ± 0.5 | 86.3 ± 0.5 |  |
| C=C1OCN=C1F.[H][H] | +16.1 ± 0.5 | 86.9 ± 0.5 | loss of hydrogen |